[1,3] shift of a group: 10 computed examples (gas phase, no zero-point energy; closed-shell steps only; from a machine-learned potential)

(barrier; kJ/mol)
CN(C)C/N=C(\[O-])F | C=NC([O-])(F)N(C)C | 254 ± 2
O=C=C1O[C@@H](O)OC[C@@H]1Cl | O=C(Cl)C1=CCOC(O)O1 | 132 ± 3
C=N[SiH2]N1CC(C)C1=C | C=C1[N-][SiH2][N+](=C)CC1C | 298 ± 3
COCOC=[N+](C)C | C/N=C/[O+](C)COC | 339 ± 2
C=C(ON)C(C)(C#CC)PC | CC#CC(C)(PC)C(=O)CN | 149 ± 9
S=NC1(S)CCOCO1 | SS/N=C1/CCOCO1 | 132 ± 9
C=C1CNC1(C)F | CC1=C(CF)CN1 | 211 ± 2
CN1CC(SS)CC1=N | CNC1=NCC(SS)C1 | 337 ± 3
C=C=C(N=C)OC(=O)OC | C=NC(=O)C(=C)C(=O)OC | 182 ± 3
CN1OCSC1=S | CSC1=NOCS1 | 270 ± 2